Calculated barriers (electronic energies, gas phase; relative to separate molecules; closed-shell steps only)

**C=C(O)C(C)/N=C/C**

| product | barrier (kJ/mol) | kind |
|---|---|---|
| C=C1O[C@H](C)N[C@@H]1C | 162 ± 2 |  |
| C[C@H]1CC(=O)[C@H](C)N1 | 176 ± 2 |  |
| C/C=N/CC.C=C=O | 247 ± 2 | loss of ketene |
| C/C=N\CC.C=C=O | 247 ± 2 | loss of ketene |
| C/C=N/C(C)C(C)=O | 251 ± 2 | [1,3] hydrogen shift |
| C=CNC(C)C(=C)O | 297 ± 2 | [1,3] hydrogen shift |

**CS(=O)(=O)OCc1ccc(Cl)cc1**

| product | barrier (kJ/mol) | kind |
|---|---|---|
| C=S1(=O)OCC2C=CC(Cl)=CC2O1 | 412 ± 4 |  |

**CC(O)(Cl)NN.O=C=CSC=S**

| product | barrier (kJ/mol) | kind |
|---|---|---|
| CC(O)(Cl)N[NH2+]/C([O-])=C\SC=S | 5 ± 4 | addition |
| CC(Cl)(NN)O/C(O)=C\SC=S | 146 ± 4 | addition |
| CC(Cl)(NN)OSCSC=C=O | 250 ± 4 | addition |

**C/N=C/SSSCCl**

| product | barrier (kJ/mol) | kind |
|---|---|---|
| CN(C=S)SSCCl | 185 ± 9 | [1,3] shift of a group |
| C/N=C/SSCl.C=S | 282 ± 9 |  |